Calculated reaction energies (gas phase, no zero-point energy; reactants and products apart; from a machine-learned potential)

Start: OC1=C(O)N=CCC1

| product | reaction energy (kJ/mol) |
|---|---|
| OC1=CCCN=C1O | -30 ± 2 |
| [O-]C1=C(O)CCC=[NH+]1 | 81 ± 9 |
| OC1=NC=CCC1O | -17 ± 2 |
| C=C/N=C(/O)C(=C)O | 59 ± 2 |
| O=C1N=CCCC1O | -37 ± 2 |
| OC1=NC[C@@H]2C[C@]12O | 34 ± 2 |
| O=C1CCCN=C1O | -57 ± 2 |
| OC1=N[C@@H]2C[C@@H]2[C@@H]1O | 39 ± 2 |

* * *

Start: C#CCCl.FOC(=S)N1NO1

| product | reaction energy (kJ/mol) |
|---|---|
| F.O=C(SC=C=CCl)N1NO1 | -436 ± 3 |
| F/C(=C\C1(N2NO2)OS1)CCl | -389 ± 3 |

* * *

Start: CS[C@@H]1C=N[C@@H](C)N1

| product | reaction energy (kJ/mol) |
|---|---|
| CS.Cc1ncc[nH]1 | -23 ± 2 |
| C=S.CC1NC=CN1 | 154 ± 2 |
| C/C=N/C(C=N)SC | 54 ± 2 |
| C=S.CC1N=CCN1 | 122 ± 2 |
| C/C=N\CC(=N)SC | 32 ± 2 |
| C=C/N=C\C(N)SC | 83 ± 2 |

* * *

Start: C=CC=C.COC(=O)/C=C/CO

| product | reaction energy (kJ/mol) |
|---|---|
| C=C[C@@H]1COC(OC)=C[C@H]1CO | -30 ± 2 |
| C=C=CCC(CO)CC(=O)OC | -48 ± 2 |

* * *

Start: CO/C=C/C(=O)OC.c1ccncc1

| product | reaction energy (kJ/mol) |
|---|---|
| CO/C(O)=C/C(OC)c1cccnc1 | 24 ± 4 |
| COC1=C[C@@H](OC)[C@@H]2C=CC=N[C@@H]2O1 | 109 ± 4 |

* * *

Start: CN(C=O)C1=CC1

| product | reaction energy (kJ/mol) |
|---|---|
| C=C[C]N(C)C=O | 41 ± 2 |
| C=O.CN=C1C=C1 | 185 ± 2 |
| CNC1=CC1.[C-]#[O+] | 61 ± 2 |